[3,3] sigmatropic shift, calculated barrier and reaction energy (gas phase, no zero-point energy; closed-shell steps only; machine-learned potential, ±0.7 kcal/mol)

barrier, reaction energy in kcal/mol
C#CC(CO)CC(N)=O | C=C(N)OC=C=CCO | 62.0 | 37.7
CC1=C=C(N)CC=CO1 | CC#C[C@@]1(N)C[C@H]1C=O | 22.5 | 0.1
C#COC1(S)CC(Br)=C1O | O=C=CC1(Br)CC(S)=C1O | 20.6 | -43.9
C=C=C(C)N1C=CN1 | CC#CCC1C=NN1 | 37.4 | -14.0
C=NC1(C)C(=C)C1=C=CC | C=C=C1C(C)=NC/C1=C\C | 39.4 | -55.5
C=N[C@@H]1O/C(=N\C)[C@@H]1C | C/C=C1/OC=NCN1C | 53.3 | -6.8
C=C1CCCC(C(=S)Cl)C1 | C=C1CCC/C=C(\Cl)SC1 | 51.4 | 22.9
CC#COC1(C(C)=O)C=CC1 | CC(=O)C1=CC(C(C)=C=O)C1 | 20.2 | -39.8
CC#CC(CO)CC#N | C=C=NC(C)=C=CCO | 55.0 | 32.3
CC(C)OC(=S)C1CC=CC1 | C=CC1CC=C(OC(C)C)S1 | 57.2 | 15.0
C=CC(C)(C)O/C=C\NN | CC(C)=CCC(C=O)NN | 29.3 | -16.6
C=CC(F)(CN=N)NCC | C=NNC/C=C(\F)NCC | 49.2 | -1.4